Computed reactions, easiest found (gas phase, no zero-point energy; relative to separate molecules; products apart, ions in contact)

FC/C(C=S)=C/S

| product | barrier (kcal/mol) | reaction energy (kcal/mol) | kind |
|---|---|---|---|
| FCC1=CSC1S | 39.4 ± 0.5 | 5.9 ± 0.5 | ring closure (ring of 4) |

---

CC1=CC(O)S1.NCC(F)SF

| product | barrier (kcal/mol) | reaction energy (kcal/mol) | kind |
|---|---|---|---|
| CC1=[S+][C@H](O)[C@@H]1F.NCC(F)[S-] | 36.6 ± 2.2 | 27.7 ± 2.2 | halogen transfer |

---

CCC[C@]1(F)C(CC)=C[C@@H]1F

| product | barrier (kcal/mol) | reaction energy (kcal/mol) | kind |
|---|---|---|---|
| CCC/C(F)=C(\C=C\F)CC | 30.8 ± 0.8 | -3.2 ± 0.8 | ring opening |
| CC/C=C1\C(CC)=CC1F.F | 58.4 ± 0.8 | 15.9 ± 0.8 | loss of hydrogen fluoride |
| C/C=C1/C=CC1(F)CCC.F | 66.5 ± 0.8 | 16.2 ± 0.8 | loss of hydrogen fluoride |